Computed reactions and their energies (electronic energies, gas phase; products apart; closed-shell steps only; from a machine-learned potential, ±3 kJ/mol)

Reactions of CCCN(C(C)=S)C(C)Cl

| product | reaction energy (kJ/mol) | kind |
|---|---|---|
| C=CCl.CCC/N=C(\C)S | +146 |  |
| C=C([S-])[NH+](CCC)C(C)Cl | +152 | [1,3] hydrogen shift |
| CC/C=N/C(C)Cl.CC=S | +124 |  |

Reactions of CC1=NCC(=C=O)N1C

| product | reaction energy (kJ/mol) | kind |
|---|---|---|
| Cc1ncc(C=O)n1C | -153 | [1,3] hydrogen shift |
| Cc1nccc(=O)n1C | -191 |  |